Isomers, calculated energies in kJ/mol (electronic energies, gas phase; best shapes found; ±3 kJ/mol)

| isomer | energy |
|---|---|
| C[C@@H]1NC[C@@H]2N[C@@H]([C@@H](C)N)[C@H]12 | 0 |
| C[C@@H](N)/C=C/[C@H](C)NCC=N | 45 |
| CN[C@@H](C)[C@@H]1C=N[C@H]1[C@@H](C)N | 76 |